Computed reactions, easiest found (gas phase, no zero-point energy; reactants and products apart; closed-shell steps only; machine-learned potential)

Reactant: C/C(Br)=C\F.S=CC1CN=N1
Product: CC(Br)(CF)S/C=C1\CN=N1
Barrier: 126 ± 3 kJ/mol
Reaction energy: -109 ± 3 kJ/mol

Reactant: C/C(Br)=C\F.S=CC1CN=N1
Product: C[C@@H](Br)[C@@H](F)N1CC(C=S)=N1
Barrier: 137 ± 3 kJ/mol
Reaction energy: -154 ± 3 kJ/mol

Reactant: C/C(Br)=C\F.S=CC1CN=N1
Product: C=C(Br)[C@@H](F)N1C[C@@H](C=S)N1
Barrier: 153 ± 3 kJ/mol
Reaction energy: -67 ± 3 kJ/mol

Reactant: C/C(Br)=C\F.S=CC1CN=N1
Product: C[C@@H](Br)[C@@H](F)N1N=C[C@H]1C=S
Barrier: 158 ± 3 kJ/mol
Reaction energy: -119 ± 3 kJ/mol

Reactant: C/C(Br)=C\F.S=CC1CN=N1
Product: C[C@@](Br)(CF)N1N=C[C@@H]1C=S
Barrier: 165 ± 3 kJ/mol
Reaction energy: -117 ± 3 kJ/mol

Reactant: C/C=C1/N=CCC1Br
Product: Br.C=CC1=CCC=N1
Barrier: 159 ± 2 kJ/mol
Reaction energy: +77 ± 2 kJ/mol

Reactant: C/C=C1/N=CCC1Br
Product: Br.C/C=C1\C=CC=N1
Barrier: 188 ± 2 kJ/mol
Reaction energy: +55 ± 2 kJ/mol

Reactant: C/C=C1/N=CCC1Br
Product: CCC1=NC=CC1Br
Barrier: 323 ± 2 kJ/mol
Reaction energy: +6 ± 2 kJ/mol

Reactant: C/C=C1/N=CCC1Br
Product: C=CC1=NCCC1Br
Barrier: 377 ± 2 kJ/mol
Reaction energy: +2 ± 2 kJ/mol

Reactant: FC(F)(F)c1ccc(CSCBr)cc1
Product: C=C1C=CC(C(F)(F)F)=CC1.S=CBr
Barrier: 247 ± 4 kJ/mol
Reaction energy: +225 ± 4 kJ/mol

Reactant: FC(F)(F)c1ccc(CSCBr)cc1
Product: C=S.FC(F)(F)c1ccc(CBr)cc1
Barrier: 300 ± 9 kJ/mol
Reaction energy: +115 ± 4 kJ/mol

Reactant: NCCSCC1CO1
Product: NCCSCCC=O
Barrier: 261 ± 9 kJ/mol
Reaction energy: -83 ± 2 kJ/mol

Reactant: NCCSCC1CO1
Product: NCCS/C=C/CO
Barrier: 263 ± 2 kJ/mol
Reaction energy: -42 ± 2 kJ/mol

Reactant: NCCSCC1CO1
Product: CC(=O)CSCCN
Barrier: 265 ± 9 kJ/mol
Reaction energy: -124 ± 2 kJ/mol

Reactant: NCCSCC1CO1
Product: C=CSCC1CO1.N
Barrier: 280 ± 2 kJ/mol
Reaction energy: +62 ± 2 kJ/mol

Reactant: NCCSCC1CO1
Product: C=N.CSCC1CO1
Barrier: 436 ± 2 kJ/mol
Reaction energy: +93 ± 2 kJ/mol

Reactant: C=C(C)C1C=C1C
Product: C=C=CC=C(C)C
Barrier: 151 ± 2 kJ/mol
Reaction energy: -84 ± 1 kJ/mol

Reactant: C=C(C)C1C=C1C
Product: C=C(C)CC#CC
Barrier: 233 ± 1 kJ/mol
Reaction energy: -78 ± 1 kJ/mol

Reactant: CC(C)(Cl)C(O)=S
Product: CC(C)(Cl)C(=O)S
Barrier: 123 ± 2 kJ/mol
Reaction energy: -15 ± 2 kJ/mol

Reactant: CC(C)(Cl)C(O)=S
Product: CC(C)Cl.O=C=S
Barrier: 357 ± 2 kJ/mol
Reaction energy: -47 ± 2 kJ/mol

Reactant: N=C(N)C=C=O.SN1CC1(S)Cl
Product: N=C(N)/C=C(/O)SC1(Cl)CN1S
Barrier: 139 ± 4 kJ/mol
Reaction energy: -52 ± 4 kJ/mol

Reactant: C=C(CN)C(C)=C=S
Product: CC1=C(CN)CC1=S
Barrier: 128 ± 2 kJ/mol
Reaction energy: -8 ± 2 kJ/mol

Reactant: C=C(CN)C(C)=C=S
Product: C/C(CN)=C1\CC1=S
Barrier: 284 ± 2 kJ/mol
Reaction energy: +92 ± 2 kJ/mol

Reactant: C=C(CN)C(C)=C=S
Product: C=C=CN.CC#CS
Barrier: 329 ± 2 kJ/mol
Reaction energy: +215 ± 2 kJ/mol